Calculated reactions, lowest barriers found (gas phase, no zero-point energy; reactants and products apart; closed-shell steps only; from a machine-learned potential)

product, barrier, reaction energy (kcal/mol)

Start: CO.COCOCP(C)C
COCOC.COP(C)C	75.8 ± 0.7	-10.3 ± 0.7
CO.CP(C)COCCO	93.7 ± 0.7	-4.8 ± 0.7
COCOC(C)P(C)C.O	94.3 ± 2.1	-14.6 ± 0.7
CCO.CP(C)COCO	102.1 ± 0.7	-14.0 ± 0.7

---

Start: CC#CC(=O)S
CC#CC(O)=S	30.6 ± 0.4	1.2 ± 0.4  ([1,3] hydrogen shift)
CC1=C(S)C1=O	53.1 ± 0.4	9.1 ± 0.4
C#CC.O=C=S	53.6 ± 0.4	-7.7 ± 0.4
CC(S)=C=C=O	53.8 ± 0.5	3.2 ± 0.4  ([1,3] shift of a group)
C/C=C1/SC1=O	56.7 ± 0.5	-1.1 ± 0.4
C=C=C=C(O)S	61.7 ± 0.4	25.2 ± 0.4  ([1,5] hydrogen shift)
C=C=C=C=O.S	64.7 ± 0.4	34.5 ± 0.4  (loss of hydrogen sulfide)

---

Start: O=C(Br)Cc1ccc(F)cc1
O/C(Br)=C/c1ccc(F)cc1	73.4 ± 0.8	18.3 ± 0.8  ([1,3] hydrogen shift)
O=C(Br)CC1=CCC(F)=C=C1	108.8 ± 0.8	75.6 ± 0.8

---

Start: CN(C)COCOCP(C)C
CN(C)C.CP(C)COC=O	49.3 ± 0.8	-7.2 ± 0.8
CN(C)C=O.COCP(C)C	84.5 ± 0.8	-6.6 ± 0.8
[CH2-][NH+](C)COCOCP(C)C	84.6 ± 0.8	58.4 ± 0.8  ([1,2] hydrogen shift)

---

Start: C=NOC(=C)N.N=C1CCNO1
C=NOC(=N)CC1(N)CCNO1	27.8 ± 0.8	-26.1 ± 0.8  (addition)

---

Start: C#[N+][O-].COCOCC(C)(C)C
COCOCC(C)(C)C/C=N\O	44.7 ± 0.8	-32.2 ± 0.8  (addition)
C#N.COCOCC(C)(C)CO	69.9 ± 0.9	-48.1 ± 0.8

---

Start: COCOCCF.S
COCS.OCCF	55.2 ± 0.6	-1.6 ± 0.6

---

Start: COCOCc1ccc(C(F)(F)F)cc1
COC=O.Cc1ccc(C(F)(F)F)cc1	78.2 ± 2.3	-13.0 ± 1.1
C=O.COCc1ccc(C(F)(F)F)cc1	81.7 ± 1.1	17.2 ± 1.1  (loss of formaldehyde)
C.O=COCc1ccc(C(F)(F)F)cc1	112.5 ± 2.3	-15.5 ± 1.1  (loss of methane)

---

Start: C=CCOCOCC1CCC1
C=CC.O=COCC1CCC1	44.8 ± 0.5	-13.9 ± 0.5  (loss of propene)

---

Start: O=CC(/C=C/C1CCC1)[N+](=O)[O-]
O=C/C=C/C(ON=O)C1CCC1	35.5 ± 0.8	-5.3 ± 0.8  ([2,3] sigmatropic shift)
O=C/C=C\C(ON=O)C1CCC1	36.9 ± 0.9	-2.7 ± 0.8  ([2,3] sigmatropic shift)
O=[N+](O)[CH-]/C=C/C1CCC1.[C-]#[O+]	38.5 ± 0.9	3.9 ± 0.8  (loss of carbon monoxide)
O=CC(/C=C/C1CCC1)=[N+](/[O-])O	56.9 ± 0.8	-0.3 ± 0.8  ([1,3] hydrogen shift)
O=CC(/C=C/C1CCC1)ON=O	57.4 ± 0.8	0.8 ± 0.8  ([1,2] shift of a group)
O=[N+]([O-])[C@@H]1O[C@H]1/C=C/C1CCC1	60.0 ± 2.2	17.6 ± 0.8

---

Start: C[B-](=C=O)C#[O+].N=C1CC(O)O1
C[BH-](C#[O+])C(=O)OC1CC(=N)O1	40.8 ± 0.8	-21.9 ± 0.8  (addition)

---

Start: C=CC(C=O)C(N)=O
C=C/C=C/O.N=C=O	39.5 ± 0.6	18.8 ± 0.6  (loss of isocyanic acid)
C=C/C=C\O.N=C=O	41.8 ± 0.6	19.2 ± 0.6  (loss of isocyanic acid)
C=CC(C=O)C(=N)O	46.9 ± 0.6	12.5 ± 0.6  ([1,3] hydrogen shift)
C/C=C/C=O.N=C=O	54.8 ± 0.6	9.4 ± 0.6  (loss of isocyanic acid)
C=C/C(=C/O)C(N)=O	62.6 ± 0.6	2.7 ± 0.6  ([1,3] hydrogen shift)
O=CC1CCNC1=O	80.5 ± 0.6	-14.9 ± 0.6